Calculated reactions, lowest barriers found (electronic energies, gas phase; products apart; ±0.02 eV)

{"reactant": "C=CC(CO)CNC", "reactions_ev": [{"product": "C/C=C\\CNC.C=O", "barrier": 2.02, "reaction_energy": 0.86, "type": "loss of formaldehyde"}, {"product": "C=CC(=C)CNC.O", "barrier": 3.03, "reaction_energy": 0.37, "type": "loss of water"}, {"product": "CNCC1CCOC1", "barrier": 3.34, "reaction_energy": -0.34}, {"product": "C=CCCNC.C=O", "barrier": 4.02, "reaction_energy": 0.9, "type": "loss of formaldehyde"}, {"product": "C[C@H]1CNC[C@H]1CO", "barrier": 4.18, "reaction_energy": -0.83}, {"product": "C=CCCO.C=NC", "barrier": 4.56, "reaction_energy": 0.84}]}